Lowest calculated barriers found (gas phase, electronic energies; reactants and products apart; closed-shell steps only; machine-learned potential)

**CSN=C=N.NC1(C=S)CO1**
- CSN=C=NC(N)(C=S)CO: activation energy 83 ± 3 kJ/mol, ΔE -118 ± 3 kJ/mol

**[CH+]1CCC[C@@H]([C@@H]2CO2)C1**
- C1CC[C+](C2CO2)CC1: activation energy 8 ± 2 kJ/mol, ΔE -79 ± 2 kJ/mol  (hydrogen shift)
- [CH+]1CCC(C2CO2)CC1: activation energy 78 ± 2 kJ/mol, ΔE -14 ± 2 kJ/mol
- [CH+]1CCCC[C@H]1[C@@H]1CO1: activation energy 78 ± 2 kJ/mol, ΔE -29 ± 2 kJ/mol

**C=NOC(=C)C(C)OC**
- C#N.COC(C)C(C)=O: activation energy 111 ± 3 kJ/mol, ΔE -163 ± 3 kJ/mol  (loss of hydrogen cyanide)
- C=NO/C(C)=C\C.C=O: activation energy 208 ± 3 kJ/mol, ΔE 40 ± 3 kJ/mol  (loss of formaldehyde)
- CO/C(C)=C1\CCNO1: activation energy 291 ± 9 kJ/mol, ΔE -28 ± 3 kJ/mol
- C#CC(C)OC.CN=O: activation energy 311 ± 3 kJ/mol, ΔE 189 ± 3 kJ/mol

**CC(=S)PCS.CCC1=CC1=O**
- C=C(PCS)S[C@@H]1C(=O)[C@H]1CC: activation energy 101 ± 4 kJ/mol, ΔE -73 ± 4 kJ/mol  (addition)
- CCC1(SCPC(C)=S)CC1=O: activation energy 179 ± 4 kJ/mol, ΔE -93 ± 4 kJ/mol  (addition)
- CC[C@@H]1C(=O)[C@H]1SCPC(C)=S: activation energy 180 ± 4 kJ/mol, ΔE -93 ± 4 kJ/mol  (addition)

**C[C@H](F)CCO[C@@H](C)N**
- CC(F)CCO.CC=N: activation energy 234 ± 3 kJ/mol, ΔE 65 ± 3 kJ/mol
- CC(F)CCO.C[C]N: activation energy 243 ± 3 kJ/mol, ΔE 211 ± 3 kJ/mol
- C=CN.CC(F)CCO: activation energy 253 ± 3 kJ/mol, ΔE 78 ± 3 kJ/mol
- C/C=C\COC(C)N.F: activation energy 254 ± 3 kJ/mol, ΔE 73 ± 3 kJ/mol  (loss of hydrogen fluoride)
- C=CCCOC(C)N.F: activation energy 255 ± 3 kJ/mol, ΔE 74 ± 3 kJ/mol  (loss of hydrogen fluoride)
- C[C@H](CF)CO[C@@H](C)N: activation energy 387 ± 3 kJ/mol, ΔE 14 ± 3 kJ/mol

**C/C=N\SC.CP1NC1C#N**
- CSN1C(C)N=C=CNP1C: activation energy 147 ± 3 kJ/mol, ΔE -20 ± 3 kJ/mol
- CSNC(C)N=C=C1NP1C: activation energy 185 ± 3 kJ/mol, ΔE 81 ± 3 kJ/mol  (addition)

**CC(=O)C(C)=C=C=NC(C)N**
- CC(=O)/C(C)=C/C#N.CC=N: activation energy 87 ± 3 kJ/mol, ΔE -78 ± 3 kJ/mol
- C=C1C(=C=N[C@@H](C)N)[C@@]1(C)O: activation energy 233 ± 9 kJ/mol, ΔE 125 ± 3 kJ/mol

**C/C=C(\O)C(C)(C=S)NC**
- CN[C@@]1(C)C(=O)[C@@H](C)[C@H]1S: activation energy 160 ± 3 kJ/mol, ΔE -19 ± 3 kJ/mol
- C/C=C1\OSCC1(C)NC: activation energy 237 ± 9 kJ/mol, ΔE 20 ± 3 kJ/mol
- C/C=C(\O)C(C)([C-]=S)[NH2+]C: activation energy 268 ± 3 kJ/mol, ΔE 238 ± 3 kJ/mol  ([1,3] hydrogen shift)
- C[C@@H]1[C@@H](O)[C@@](C)(C=S)N1C: activation energy 379 ± 9 kJ/mol, ΔE 40 ± 3 kJ/mol
- CC=C=O.CNC(C)C=S: activation energy 395 ± 3 kJ/mol, ΔE 97 ± 3 kJ/mol